Computed reactions and their energies (gas phase, electronic energies; reactants and products apart; closed-shell steps only; ±0.6 kcal/mol)

NC(=O)C(=O)c1ccc(N)cc1

| product | reaction energy (kcal/mol) | kind |
|---|---|---|
| N=C(O)C(=O)c1ccc(N)cc1 | +15 | [1,3] hydrogen shift |
| N=C1C=CC(C(=O)C(N)=O)=CC1 | +29 | hydrogen shift |
| NC1=C[C@H]2NC(=O)C(=O)[C@@H]2C=C1 | +37 |  |

C[C@H]1S[C@]1(O)CC(=N)N=N

| product | reaction energy (kcal/mol) | kind |
|---|---|---|
| C[C@H]1S[C@]1(O)C[C]N.N#N | -18 | loss of nitrogen |
| CC(S)C(=O)CC(=N)N=N | -5 |  |
| CC(=S)C(O)CC(=N)N=N | +1 |  |

CP(C)CC=C=O

| product | reaction energy (kcal/mol) | kind |
|---|---|---|
| C=CC=O.C=PC | +29 |  |
| CP1CCC(=O)C1 | -23 |  |
| C=CP(C)C.[C-]#[O+] | +2 | loss of carbon monoxide |
| CP(C)/C=C/C=O | -3 | [1,3] hydrogen shift |
| CP1CC=C(O)C1 | -13 |  |
| CP(C)CC#CO | +29 |  |

C1=CCC=C1.CC(=O)OCC=C=O

| product | reaction energy (kcal/mol) | kind |
|---|---|---|
| CC(=O)OC[C@H]1C(=O)[C@@H]2CC=C[C@@H]21 | -24 | [2+2] cycloaddition |
| CC(=O)OCCC(=O)C1C=CC=C1 | -28 | addition |

C=CCP(C)O.CSC(C)(O)Cl

| product | reaction energy (kcal/mol) | kind |
|---|---|---|
| CSC(C)(Cl)OCCCP(C)O | -14 | addition |

COC(C)=C=O.FB(F)F

| product | reaction energy (kcal/mol) | kind |
|---|---|---|
| C=C(/C=[O+]/[B-](F)(F)F)OC | -25 | addition |